Computed reactions and their energies (electronic energies, gas phase; products apart; ±0.6 kcal/mol)

From C=CN(CF)SCO

| product | reaction energy (kcal/mol) |
|---|---|
| C/C=[N+](\[S-])CF.C=O | 21.4 |
| C/C=N/CF.OC=S | -2.6 |
| C/C=N\CF.OC=S | 2.4 |
| OCC/C=[N+](\[S-])CF | 3.5 |
| C=CN(S)CF.C=O | 23.0 |
| FCN1CCOCS1 | -5.0 |